Computed reactant, transition state and product (gas phase, no zero-point energy; from a machine-learned potential, ±0.5 kcal/mol)

C=CC1(C(F)F)CN1C → C=C[C-](C(F)F)[N+](=C)C (ring opening)

Start (Å)
C 2.181 -1.424 -0.519
C 1.033 -0.907 -0.956
C 0.175 0.074 -0.246
C 0.745 0.594 1.046
F 0.112 1.710 1.494
F 0.624 -0.344 2.026
C -0.704 0.975 -1.049
N -1.255 -0.203 -0.411
C -2.174 -0.012 0.707
H 2.614 -1.169 0.437
H 2.715 -2.146 -1.119
H 0.627 -1.228 -1.907
H 1.801 0.837 0.945
H -0.635 0.944 -2.129
H -0.938 1.939 -0.614
H -2.012 0.908 1.266
H -3.183 -0.005 0.299
H -2.082 -0.857 1.384

Saddle point (Å), 38.0 kcal/mol above the start
C 2.393 -1.132 -0.665
C 1.090 -0.853 -0.854
C 0.237 -0.079 0.012
C 0.739 0.441 1.323
F 0.193 1.663 1.572
F 0.337 -0.372 2.346
C -0.962 1.004 -1.252
N -1.105 0.041 -0.275
C -2.215 -0.109 0.644
H 2.959 -0.763 0.178
H 2.920 -1.755 -1.370
H 0.585 -1.258 -1.722
H 1.820 0.538 1.379
H -1.372 0.846 -2.243
H -0.467 1.937 -1.016
H -2.250 0.696 1.379
H -3.133 -0.097 0.060
H -2.126 -1.063 1.159

Product (Å), +12.0 kcal/mol from the start
C 2.666 -0.116 -0.559
C 1.358 -0.366 -0.756
C 0.274 -0.130 0.155
C 0.517 -0.067 1.607
F 0.215 1.158 2.157
F -0.238 -0.961 2.334
C -1.220 0.357 -1.632
N -0.967 0.087 -0.354
C -2.132 -0.002 0.541
H 3.033 0.407 0.312
H 3.397 -0.440 -1.286
H 1.064 -0.832 -1.694
H 1.560 -0.279 1.824
H -2.242 0.344 -1.961
H -0.406 0.572 -2.299
H -1.997 0.682 1.373
H -3.013 0.282 -0.022
H -2.225 -1.014 0.919

Changing bonds at start, saddle and product (Å; atoms numbered as listed): C3–C7 1.49, 2.05, 2.38


CC#C/C=C(/C)C(=O)OC → COC1=C(C)C=C=C(C)O1 (ring closure (ring of 6))

Start (Å)
C -0.448 -0.697 1.375
C 0.075 0.520 1.118
C 0.303 1.513 2.218
C -0.722 -1.738 0.452
C -0.992 -2.681 -0.254
C -1.299 -3.778 -1.162
C 0.443 0.907 -0.268
O 0.323 0.228 -1.257
O 0.948 2.159 -0.297
C 1.331 2.603 -1.601
H -0.693 -0.917 2.409
H -0.249 2.433 2.034
H 1.356 1.784 2.286
H -0.015 1.098 3.172
H -0.387 -4.302 -1.445
H -1.973 -4.494 -0.699
H -1.765 -3.400 -2.070
H 1.708 3.610 -1.467
H 2.102 1.954 -2.010
H 0.475 2.597 -2.269

Saddle point (Å), 36.6 kcal/mol above the start
C -0.594 -0.850 1.809
C -0.042 0.344 1.405
C 0.273 1.479 2.332
C -0.917 -1.942 0.949
C -0.643 -1.786 -0.326
C -0.753 -2.603 -1.558
C 0.234 0.482 0.028
O 0.013 -0.417 -0.844
O 0.758 1.631 -0.380
C 1.017 1.752 -1.785
H -0.794 -0.943 2.874
H -0.288 2.376 2.070
H 1.331 1.740 2.298
H 0.018 1.199 3.352
H 0.224 -2.976 -1.868
H -1.396 -3.450 -1.343
H -1.172 -2.027 -2.381
H 1.427 2.747 -1.911
H 1.731 0.999 -2.105
H 0.095 1.643 -2.350

Product (Å), +35.5 kcal/mol from the start
C -0.595 -0.856 1.794
C -0.047 0.367 1.417
C 0.252 1.488 2.365
C -0.915 -1.933 0.926
C -0.596 -1.669 -0.364
C -0.750 -2.534 -1.566
C 0.239 0.499 0.068
O 0.004 -0.442 -0.796
O 0.779 1.615 -0.403
C 1.027 1.674 -1.814
H -0.784 -0.971 2.860
H -0.314 2.385 2.115
H 1.309 1.754 2.347
H -0.011 1.186 3.376
H 0.219 -2.913 -1.895
H -1.380 -3.375 -1.302
H -1.195 -1.986 -2.397
H 1.445 2.658 -1.986
H 1.733 0.902 -2.110
H 0.100 1.552 -2.368

Changing bonds at start, saddle and product (Å; atoms numbered as listed): C5–O8 3.35, 1.60, 1.43


C=CC/C=C/C.[OH-] → C=CC/[C-]=C/C.O (hydrogen transfer between molecules)

Start (Å)
C -0.228 0.507 0.253
C 0.203 1.006 1.412
C -0.632 1.055 2.656
C 0.610 0.450 -0.992
C 0.622 -0.938 -1.563
C 1.741 -1.592 -1.883
H -1.229 0.081 0.117
H 1.218 1.397 1.485
H -0.160 0.507 3.476
H -0.783 2.080 3.005
H -1.608 0.610 2.467
H 1.628 0.810 -0.804
H 0.145 1.105 -1.735
H -0.379 -1.362 -1.680
H 2.722 -1.149 -1.739
H 1.708 -2.594 -2.292
O -2.330 -0.981 -1.168
H -3.225 -1.278 -1.358

Saddle point (Å), 10.3 kcal/mol above the start
C -0.315 0.400 0.105
C 0.093 0.911 1.274
C -0.761 0.961 2.512
C 0.670 0.428 -1.044
C 0.814 -0.930 -1.660
C 1.972 -1.554 -1.889
H -1.573 -0.238 -0.271
H 1.104 1.329 1.392
H -0.304 0.417 3.347
H -0.927 1.987 2.858
H -1.732 0.510 2.307
H 1.662 0.815 -0.760
H 0.267 1.095 -1.818
H -0.124 -1.424 -1.895
H 2.918 -1.090 -1.633
H 2.004 -2.547 -2.320
O -2.512 -0.799 -0.718
H -3.232 -0.553 -0.132

Product (Å), +9.3 kcal/mol from the start
C -0.323 0.381 0.107
C 0.114 0.898 1.266
C -0.709 0.978 2.525
C 0.680 0.420 -1.032
C 0.863 -0.923 -1.665
C 2.036 -1.530 -1.864
H -1.856 -0.378 -0.388
H 1.137 1.305 1.365
H -0.240 0.442 3.359
H -0.854 2.012 2.860
H -1.690 0.536 2.347
H 1.669 0.815 -0.730
H 0.287 1.092 -1.806
H -0.054 -1.428 -1.953
H 2.964 -1.061 -1.559
H 2.099 -2.511 -2.317
O -2.720 -0.818 -0.743
H -3.377 -0.510 -0.116

Bond lengths, start to saddle to product (Å; atoms in order): C1–H7 1.10, 1.46, 1.78; H7–O17 2.00, 1.18, 1.03